Calculated relative energies of isomers, kJ/mol (gas phase, electronic energies; best shapes found; ±2 kJ/mol)

C[C@@H]1C=C(Cl)C[C@]1(C)F < C/C=C/C(Cl)=C(/C)CF < C[C@@H]1C=C(Cl)[C@]1(C)CF
0, 83, 113

---

CN1CC=C(O)C1=S < CN1CCC(=O)C1=S < CSC1=NCCC1=O < CN(C=S)CC=C=O < C[N+]1=CCC(O)=C1[S-] < C/N=C/CC(=O)C=S < C=NCCC(O)=C=S < C[NH+]1CC=C([O-])C1=S
0, 10, 24, 107, 123, 136, 216, 220